Isomers, calculated energies in kJ/mol (gas phase, no zero-point energy; best shapes found; from a machine-learned potential)

| isomer | energy |
|---|---|
| C[C@]12C[C@H]1CC[C@H]2N | 0 |
| CC[C@@H]1C[C@]1(C)C=N | 45 ± 2 |
| C[C@@H]1C[C@H]1CCC=N | 64 ± 2 |

| isomer | energy |
|---|---|
| C=CC(O)N(C)CCl | 0 |
| C[C@H]1O[C@@H]1N(C)CCl | 41 ± 2 |
| C=[C-]C(O)[NH+](C)CCl | 285 ± 2 |

| isomer | energy |
|---|---|
| NP(C=C=NS)NC=S | 0 |
| NP(CC#[N+][S-])/N=C/S | 3 ± 3 |
| NP(C=C=NS)/N=C/S | 46 ± 3 |
| C#CN(S)C(S)/N=P/N | 151 ± 3 |

| isomer | energy |
|---|---|
| COC1=C(Cl)C(=O)CC1 | 0 |
| COC1=CCC(=O)C1Cl | 31 ± 3 |
| COC1=CCC(O)=C1Cl | 56 ± 3 |
| COC1=C(Cl)C(O)=CC1 | 70 ± 3 |
| COC1=C(Cl)C(O)C=C1 | 101 ± 3 |

| isomer | energy |
|---|---|
| CSC/C=N/S | 0 |
| C=NSCSC | 19 ± 9 |
| CSCCN=S | 80 ± 9 |
| C/[S+]=C\CN[S-] | 150 ± 9 |

| isomer | energy |
|---|---|
| C=C=NC(=C)C#CCO | 0 |
| C=C=NC(C)=C=C=CO | 11 ± 3 |
| C=C=NC(=C)/C=C1\CO1 | 15 ± 3 |